Isomers, calculated energies in kcal/mol (gas phase, electronic energies; best shapes found; machine-learned potential)

C1=NC=NNC1  0
C1=CNNC=N1  8 ± 1
C1=NCCN=N1  10 ± 1
C1=NCC=[NH+][N-]1  12 ± 1
C1=N[CH-][NH+]=NC1  13 ± 1
C=C/N=C\N=N  22 ± 1
[C]1N=CCNN1  42 ± 1

C=C(C=O)OCO  0
CC(=C=O)OCO  12 ± 1
OCOC1=C(O)C1  47 ± 1
C=C([C]O)OCO  57 ± 1

CC(=S)C/C=N\SC=O  0
C=C(S)C/C=N\SC=O  4 ± 1
C=C(C/C=N\S)SC=O  6 ± 1
C=C(C/C=[NH+]\[S-])SC=O  9 ± 1
C=C1CC=NSC(O)S1  9 ± 1
C=C(CCN=S)SC=O  23 ± 2

NC(Cl)C(=O)CCCO  0
NC(Cl)/C(O)=C\CCO  11 ± 1
OCCC[C@]1(O)N[C@H]1Cl  24 ± 1

C=C1SCSC1C=O  0
C=C1OC=CSCS1  20 ± 1
C#CSCS/C=C\O  38 ± 1

C#CC1=C(Br)C(C)CCCS1  0
C=C=C1SCCC[C@H]2C[C@@]12Br  5 ± 1
C=C=C1SCC[C@H]2[C@H](C)[C@@]12Br  5 ± 1
C#C/C(S)=C(\Br)C(C)CC=C  17 ± 1
C#CC(=S)[C@H](Br)[C@H](C)CC=C  18 ± 1

C=C1CSCN1C#CC  0
C=C(C)N(C#CC)C=S  3 ± 1
CC1=[C-][N+](C=S)=C(C)C1  24 ± 1
[CH]SC/C(C)=N\C#CC  50 ± 1

CCSC#CC1(N)CC1  0
CCS/C=C1/NC12CC2  18 ± 1
CCSC#CC1([NH3+])[CH-]C1  70 ± 1

CCC(=O)N[Si](C)(N)N  0
CCC(=O)N[SiH](C)NN  62 ± 1
CC/C(O)=N\[SiH](C)NN  76 ± 1
C/C=C(\O)N[SiH](C)NN  84 ± 1

B1N[C@H]2SC[C@@H]3[C@H]2C[C@H]13  0
SC[C@H]1[C@H]2BN=C[C@@H]1C2  37 ± 1
B=N/C=C\C/C=C/CS  37 ± 1